Retro-[4+2] cycloaddition: 12 computed examples (gas phase, electronic energies; products apart; closed-shell steps only; ±0.6 kcal/mol)

(barrier, reaction energy; kcal/mol)
NCn1o[nH]ssc1=O | NCN=C=O.O=[NH+]S[S-] | 15.3 | -16.8
CC12CCOC1=C2Cl | C=C.CC1=C(Cl)C1=O | 24.2 | -12.2
CC1(C#N)C=C=CCO1 | C#CC=C.CC(=O)C#N | 27.9 | -1.8
CC1(C#N)C=C=CCO1 | C#C/C=C(\C)C#N.C=O | 29.5 | -1.9
NCC1=C=CCOC1 | C=CC#CCN.C=O | 30.4 | 2.2
NCC1=C=CCOC1 | C#CC(=C)CN.C=O | 32.2 | 2.6
C=C1CC(=O)C(C)=C=N1 | C=C=C.CC(=C=O)C#N | 35.6 | 8.2
COC1(F)NCC(Cl)=CS1 | C=C(Cl)C=S.COC(=N)F | 39.1 | 23.1
CC1(C)OCSC=C1F | C=O.CC(C)=C(F)C=S | 41.2 | 27.5
CC1OC(C=O)=C=C(F)C1=S | CC=O.O=CC#CC(F)=C=S | 49.4 | 15.2
CC1(C)CN=C(N)SC1 | C=C(C)C.C=NC(N)=S | 51.5 | 35.2
CC1=C[C@@H]2CC[C@@]1(C)C[C@H]2C | C=C.CC1=C(C)CC(C)C=C1 | 60.1 | 37.0